Computed reactant, transition state and product (gas phase, electronic energies; ±3 kJ/mol)

C=NC(C)C(=N)NC(=C)C → CC1=NC(=N)C(C)NCC1

Reactant (Å):
C 3.16 -0.02 0.79
N 2.06 -0.31 0.24
C 1.45 0.73 -0.58
C 1.67 0.39 -2.05
C -0.05 0.83 -0.32
N -0.65 1.86 -0.77
N -0.57 -0.26 0.34
C -1.87 -0.49 0.77
C -2.77 0.46 1.07
C -2.19 -1.95 0.90
H 3.63 0.96 0.70
H 3.66 -0.77 1.39
H 1.87 1.71 -0.37
H 1.27 -0.60 -2.28
H 2.74 0.38 -2.28
H 1.18 1.13 -2.67
H -1.65 1.80 -0.61
H 0.11 -1.00 0.51
H -3.76 0.16 1.38
H -2.54 1.51 1.06
H -2.09 -2.45 -0.06
H -1.49 -2.43 1.59
H -3.20 -2.10 1.28

Transition state (Å), 159 kJ/mol above it:
C 1.36 -0.03 1.30
N 1.38 -0.33 0.03
C 1.08 0.78 -0.90
C 1.85 0.63 -2.20
C -0.42 0.64 -1.08
N -1.10 1.53 -1.68
N -0.86 -0.60 -0.56
C -1.29 -0.59 0.73
C -1.10 0.47 1.58
C -1.74 -1.93 1.24
H 1.50 0.99 1.64
H 1.44 -0.83 2.03
H 1.31 1.74 -0.42
H 1.63 -0.34 -2.65
H 2.92 0.70 -2.03
H 1.54 1.41 -2.89
H -2.08 1.25 -1.72
H 0.44 -1.01 -0.28
H -1.42 0.39 2.61
H -0.89 1.45 1.20
H -2.51 -2.34 0.58
H -0.91 -2.63 1.24
H -2.14 -1.86 2.25

Product (Å), at -57 kJ/mol:
C 1.06 0.04 1.44
N 1.53 -0.15 0.08
C 1.00 0.78 -0.90
C 1.64 0.51 -2.25
C -0.52 0.77 -1.05
N -1.11 1.75 -1.60
N -1.20 -0.40 -0.62
C -1.20 -0.64 0.63
C -0.47 0.25 1.60
C -1.89 -1.86 1.15
H 1.57 0.90 1.87
H 1.37 -0.83 2.02
H 1.27 1.79 -0.58
H 1.40 -0.51 -2.58
H 2.72 0.60 -2.18
H 1.25 1.20 -3.00
H -2.10 1.56 -1.67
H 1.32 -1.10 -0.23
H -0.76 0.05 2.63
H -0.72 1.29 1.38
H -2.32 -2.43 0.33
H -1.18 -2.48 1.70
H -2.68 -1.58 1.85

Changing bonds at start, saddle and product (Å; atoms numbered as listed): N7-H18 1.01, 1.40, 2.65; C1-C9 5.96, 2.53, 1.55; N2-H18 2.09, 1.20, 1.01